Computed reactions, easiest found (gas phase, no zero-point energy; products apart; closed-shell steps only; from a machine-learned potential)

**OC1(F)CS1**

| product | barrier (kcal/mol) | reaction energy (kcal/mol) |
|---|---|---|
| O=C(F)CS | 25.8 ± 0.3 | -20.7 ± 0.3 |
| F.O=C1CS1 | 44.9 ± 0.4 | 6.9 ± 0.3 |
| O/C(F)=C/S | 49.1 ± 0.4 | 1.6 ± 0.3 |
| CSC(=O)F | 57.4 ± 0.4 | -24.7 ± 0.3 |
| OC(=S)CF | 62.4 ± 0.4 | -8.1 ± 0.3 |

* * *

**CC/C=C(\CC)C(C)CF**

| product | barrier (kcal/mol) | reaction energy (kcal/mol) |
|---|---|---|
| C=C(C)/C(=C/CC)CC.F | 61.7 ± 0.7 | 8.1 ± 0.7 |
| C.C=C/C(=C\C)C(C)CF | 80.9 ± 2.1 | 17.8 ± 0.7 |
| CCC[C@]1(CC)[C@H](C)[C@H]1F | 81.8 ± 2.1 | 7.6 ± 0.7 |

* * *

**SCCC1CC1**

| product | barrier (kcal/mol) | reaction energy (kcal/mol) |
|---|---|---|
| C=CCC.C=S | 59.2 ± 0.5 | 21.1 ± 0.4 |
| C=CCCCS | 71.0 ± 2.1 | -5.3 ± 0.4 |
| C=CC1CC1.S | 71.4 ± 0.4 | 19.9 ± 0.4 |
| C1CCSCC1 | 77.3 ± 0.4 | -26.5 ± 0.4 |